[R]CN=C=N with vinyl alcohol (addition): computed barriers for 8 substituents R (electronic energies, gas phase; relative to separate molecules; lowest routes found; machine-learned potential, ±0.7 kcal/mol)

R = vinyl: C=CCN=C=N.C=CO → C=C/C=N/C(=N)CCO

barrier, kcal/mol
C=CCN=C=N.C=CO → C=C/C=N/C(=N)CCO: 30.6
C=CO.N#CCN=C=N → N#C/C=N/C(=N)CCO: 31.1
C=CO.CC(C)(C)CN=C=N → CC(C)(C)/C=N/C(=N)CCO: 37.4
C=CO.CCCN=C=N → CC/C=N/C(=N)CCO: 37.9
C=CO.CCN=C=N → C/C=N/C(=N)CCO: 38.3
C=CO.CN(C)CN=C=N → CN(C)/C=N/C(=N)CCO: 38.4
C=CO.N=C=NCC1CO1 → N=C(CCO)/N=C/C1CO1: 38.5
C=CO.N#CCCN=C=N → N#CC/C=N/C(=N)CCO: 38.7